Isomers, calculated energies in kcal/mol (gas phase, no zero-point energy; best shapes found; ±0.6 kcal/mol)

isomer,energy
C[C@@H]1CS/C(=C/F)[C@H]1N,0.0
C[C@@H]1CS/C(=C/F)[C@@H]1N,0.3
C=C(C)C(N)C(=S)CF,15.8
C=C(C)C(N)/C(S)=C\F,19.4
C[C@@]12C[C@H](F)[C@]1(S)[C@@H]2N,24.0

---

isomer,energy
O=C1OCC/C1=C\CBr,0.0
C=CC1(Br)CCOC1=O,3.2
O=C1OCCCC=C1Br,8.1
C=CC(Br)(C=C)C(=O)O,15.4
BrC12OCC=C1CCO2,21.1
C=CC(Br)(C=O)CC=O,26.1